Calculated relative energies of isomers, kcal/mol (electronic energies, gas phase; best shapes found; from a machine-learned potential)

| isomer | energy |
|---|---|
| NP1CCSC1=O | 0.0 |
| NP1SCC=C1O | 3.4 ± 0.5 |
| NPC1CSC1=O | 13.3 ± 0.5 |
| C=CP(N)C(O)=S | 23.0 ± 0.5 |
| NP1[C@H]2CS[C@]21O | 40.0 ± 0.5 |
| NP1C(=O)C1CS | 42.1 ± 0.5 |

---

| isomer | energy |
|---|---|
| O=C=CC1CC=NO1 | 0.0 |
| C=C/C=C1/OC=NO1 | 3.8 ± 0.6 |
| C=C1C=CC(N=O)O1 | 18.4 ± 0.6 |
| O=NC1CC=C[C]O1 | 67.7 ± 0.6 |
| O=N[C@H]1C[C@@H]2C=C2O1 | 83.3 ± 0.6 |

---

| isomer | energy |
|---|---|
| COC(=O)C(=O)SCO | 0.0 |
| COC(=O)C(=S)OCO | 8.9 ± 0.6 |
| COC1(O)OCOC1=S | 15.3 ± 0.7 |
| COC(=O)C1(S)OCO1 | 29.7 ± 0.7 |

---

| isomer | energy |
|---|---|
| CNC1=NC(CCl)SCC1 | 0.0 |
| C/N=C1/CCSC(CCl)N1 | 4.2 ± 0.7 |
| CNC1=CCSCC(Cl)N1 | 9.0 ± 0.7 |
| CNC1=CCSC(CCl)N1 | 10.5 ± 0.7 |
| CNC(=C/CS)/N=C/CCl | 26.9 ± 0.7 |
| C[NH2+]C1=CCSC(CCl)[N-]1 | 45.1 ± 0.7 |
| C[N-]C1=CCSC(CCl)[NH2+]1 | 51.0 ± 0.7 |

---

| isomer | energy |
|---|---|
| C[C@]1(F)CO[C@H](CO)CC1=O | 0.0 |
| C/C(F)=C(/CCCO)OC=O | 5.3 ± 0.8 |
| C/C(F)=C1/CC(CO)OCO1 | 14.1 ± 0.8 |
| C/C(F)=C(/C/C=C/O)OCO | 27.5 ± 0.8 |
| CC(F)=C=CC(CO)OCO | 44.8 ± 0.8 |

---

| isomer | energy |
|---|---|
| C=C([O-])CO | 0.0 |
| CC(=O)C[O-] | 10.6 ± 0.2 |
| CC([O-])C=O | 11.0 ± 0.2 |
| C/C(O)=C\[O-] | 14.0 ± 0.2 |
| C/C([O-])=C\O | 14.2 ± 0.2 |
| C=C(O)C[O-] | 25.6 ± 0.2 |
| [CH2-]OC(C)=O | 32.1 ± 0.2 |
| COC[C-]=O | 49.6 ± 0.2 |